Isomers, calculated energies in kcal/mol (gas phase, no zero-point energy; best shapes found; ±0.6 kcal/mol)

isomer,energy
O=C1CCC(=S)CC1,0.0
OC1=CCC(=S)CC1,8.5
OC1=CCC(S)=CC1,9.2
O=C1CC[C@]2(S)C[C@H]12,9.8
OC1=CC[C@]2(S)C[C@H]12,23.1
CCC(=S)CC=C=O,25.2
C=C1CC(C(=C)O)S1,28.1

isomer,energy
CO[C@@]1(C)NCC[C@]1(C)CS,0.0
CO[C@@](C)(N)[C@@]1(C)CS[C@@H]1C,5.3
C=C[C@](C)(CS)[C@](C)(N)OC,12.6
CO[C@@](C)(N)[C@]1(C)[C@@H](C)[C@@H]1S,17.5

isomer,energy
N=CC(=C=CCO)CBr,0.0
C=CC1=C(CBr)C1NO,49.7
C/C=C1\C(=C/Br)C1NO,50.1
C=C1/C(=C\CBr)C1NO,51.9
C/C=C1C(CBr)=C/1NO,55.5

isomer,energy
C#C[C@]1(COC)[C@H](C)[C@H]1C=O,0.0
C=C[C@]1(COC)C(=C)[C@@H]1C=O,1.1
C#C[C@]1(COC)[C@@H](C)[C@@H]1C=O,1.8
C#CC(C=C)(/C=C/O)COC,10.8
C#CC(O)/C=C(/C=C)COC,11.4